Isomers, calculated energies in kcal/mol (electronic energies, gas phase; best shapes found; machine-learned potential, ±0.6 kcal/mol)

| isomer | energy |
|---|---|
| CC=C=CN[Si](O)=S | 0.0 |
| CCC#CN[Si](O)=S | 4.7 |
| C=CC#CN[SiH](O)S | 17.1 |
| CC#CC(=N)[SiH](O)S | 26.1 |
| CC=C=C1N[Si]1(O)S | 32.8 |

| isomer | energy |
|---|---|
| O=C1CC(P)=C1F | 0.0 |
| O=C1C[C@H]2P[C@@]12F | 1.9 |
| C=C(O)C1(F)C=P1 | 10.8 |
| C=CPC(F)=C=O | 11.8 |
| O=CCC1P=C1F | 12.8 |
| O[C@@]12C[C@H]3P1[C@]32F | 25.3 |

| isomer | energy |
|---|---|
| COC(=N)C(=S)C(C)=S | 0.0 |
| COC(=N)C(=S)C1CS1 | 0.1 |
| COC(=N)/C(S)=C1/CS1 | 6.5 |
| C=C1SNC(OC)=C1S | 6.9 |

| isomer | energy |
|---|---|
| CC1CC(C)(C)OC1=S | 0.0 |
| C[C@H]1C[C@@](C)(O)CC1=S | 8.3 |
| C=C(C)CC(C)C(=O)S | 12.1 |
| CC1=C(S)OC(C)(C)C1 | 13.1 |
| C=C(C)CC(C)C(O)=S | 14.8 |
| CC(=C=S)CC(C)(C)O | 29.0 |

| isomer | energy |
|---|---|
| CCC(=O)C(C)(N)C(C)=O | 0.0 |
| C=C(OC)C(C)(N)C(C)=O | 21.6 |
| CO[C@]1(C)N[C@@]1(C)C(C)=O | 28.6 |

| isomer | energy |
|---|---|
| N/C=C(/O)C(=O)CO | 0.0 |
| N=C/C(O)=C(/O)CO | 6.1 |
| N=C/C(O)=C(\O)CO | 9.8 |
| NCC(=O)C1(O)CO1 | 17.6 |
| CO/C(O)=C(/O)C=N | 20.7 |
| N/C=C(/O)C1(O)CO1 | 26.2 |

| isomer | energy |
|---|---|
| C=C(C)P1CC1C | 0.0 |
| C=C(C)P/C=C\C | 3.8 |
| CC1=[PH]=CC(C)C1 | 39.5 |

| isomer | energy |
|---|---|
| NOC1=CCNN=C1 | 0.0 |
| C1=NNCCC12NO2 | 0.5 |
| NOC1C=NN=CC1 | 3.9 |
| NOC1=CN=NCC1 | 5.3 |
| NOC12CC=NN1C2 | 13.4 |
| NOC1=C[N-][NH+]=CC1 | 15.1 |
| NO[C@H]1C=NN2C[C@H]12 | 18.5 |
| C=N/N=C\C(=C)ON | 18.6 |
| NO[C@H]1C=NN2C[C@@H]12 | 18.9 |

| isomer | energy |
|---|---|
| CCC(C=N)PNC | 0.0 |
| C=NPC(CC)CN | 4.8 |
| CCC1CNN(C)P1 | 11.3 |
| CCC1C[NH2+]N(C)[P-]1 | 52.7 |

| isomer | energy |
|---|---|
| C[C@]12CON[C@H]1[C@H](O)C2 | 0.0 |
| CC1(CON)CC(=O)C1 | 1.3 |
| CC(C)(C=C=O)CON | 3.1 |
| C=C(O)/C=C(\C)CON | 9.5 |
| CC1(CON)C=C(O)C1 | 15.9 |